Easiest reactions found, calculated (electronic energies, gas phase; reactants and products apart; machine-learned potential)

{"reactant": "CC(=O)OC(=O)CC(F)F.P", "reactions_kj_mol": [{"product": "CC(=O)OC(O)(P)CC(F)F", "reaction_energy": -32, "barrier": 195, "error": 3, "type": "addition"}, {"product": "CC=O.O=C(CC(F)F)OP", "reaction_energy": 1, "barrier": 262, "error": 3}, {"product": "CC(=O)OC(CC(F)F)OP", "reaction_energy": -60, "barrier": 277, "error": 3, "type": "addition"}, {"product": "CC(OP)OC(=O)CC(F)F", "reaction_energy": -49, "barrier": 278, "error": 3, "type": "addition"}, {"product": "CC(=O)OP.O=CCC(F)F", "reaction_energy": 1, "barrier": 288, "error": 3}]}


{"reactant": "C/C=C/N=N/C(=S)C#CN", "reactions_kj_mol": [{"product": "C/C=C/[N+]1=NC([S-])=C=C1N", "reaction_energy": 62, "barrier": 112, "error": 9, "type": "ring closure (ring of 5)"}, {"product": "C/C=C/N=N/C(S)=C=C=N", "reaction_energy": 6, "barrier": 160, "error": 3, "type": "[1,5] hydrogen shift"}, {"product": "CC=C=NNC(=S)C#CN", "reaction_energy": 7, "barrier": 272, "error": 3, "type": "[1,3] hydrogen shift"}, {"product": "C/C=C/N=N/C1=C(C=N)S1", "reaction_energy": 58, "barrier": 305, "error": 3}, {"product": "C=C/C=N/NC(=S)C#CN", "reaction_energy": -57, "barrier": 324, "error": 3, "type": "[1,5] hydrogen shift"}]}


{"reactant": "BO.CC#CCF", "reactions_kj_mol": [{"product": "C/C=C(/BO)CF", "reaction_energy": -207, "barrier": 63, "error": 2, "type": "addition"}, {"product": "CC#CC.OBF", "reaction_energy": -252, "barrier": 198, "error": 2}, {"product": "CC#CC(F)BO.[H][H]", "reaction_energy": 5, "barrier": 198, "error": 2}]}


{"reactant": "C=CCCC(=O)OC(C)=O.O=COO", "reactions_kj_mol": [{"product": "CC(=O)OC(=O)CCC1CO1.O=CO", "reaction_energy": -211, "barrier": 67, "error": 2}]}